Isomers by computed energy, kcal/mol (gas phase, no zero-point energy; best shapes found; machine-learned potential)

CC(=S)C(C)(O)CN  0.0
C=C(S)C(C)(O)CN  5.0 ± 0.6
C[C@]1(O)CN[C@]1(C)S  11.6 ± 0.6

N[C@H]1COC[C@@H]1S  0.0
C=C(N)C(S)CO  0.2 ± 0.5
C=C(S)C(N)CO  5.2 ± 0.5
NCCOCC=S  18.5 ± 0.5

CC1=N[C@H](CC#N)C[C@@H]1C  0.0
C[C@H]1CC=N[C@@]1(C)CC#N  3.3 ± 0.7
[C-]#[N+]C[C@]1(C)N=CC[C@@H]1C  26.2 ± 0.7
C[C@H]1CC=N[C@@]1(C)C1=NC1  45.5 ± 0.7
C[C@H]1CCN2[C@]3(C=N3)[C@@]12C  71.0 ± 0.7
C/C(=C1C=N\1)C(C)CC=N  74.7 ± 0.7
C[C@H]1C[C]N[C@@]1(C)C1=NC1  79.4 ± 0.7

N#C[C@]1(CN)CN[C@H](F)C1  0.0
N#CC(C=N)(CN)CCF  17.1 ± 0.7
N#C[C@]1(CCF)CN[C@H]1N  22.1 ± 0.7
N=CC1(CCF)CNC1=N  28.3 ± 0.7

N#CC(C=O)C(N)=O  0.0
N#C/C(=C\O)C(=N)O  8.5 ± 0.6
N#CC1(CO)OC1=N  49.9 ± 0.6

[SiH3]CC1=CSC(Cl)C1  0.0
Cl[C@H]1C[C@]2(C[SiH2]2)CS1  13.2 ± 0.6
[SiH3]C/C(C=S)=C/CCl  16.6 ± 0.6
[SiH3]CC(C=S)/C=C\Cl  22.9 ± 0.6
[SiH3]CC(C=S)/C=C/Cl  23.1 ± 0.6

OC1(Br)COCN1  0.0
NCOCC(=O)Br  0.1 ± 0.5
C=NC(O)(Br)CO  8.1 ± 0.5

CC(C)(N[SiH2]O)C1=NSOC1  0.0
CC1(C)N[SiH2]OSNC12CO2  14.1 ± 2.1
CC(C)(N[SiH2]O)C1(N=S)CO1  33.7 ± 2.1

C[C@H]1[SiH2]C=C=C[C@@H]1CF  0.0
C/C=C(\C=C=C[SiH3])CF  3.1 ± 0.6
CC=C=C/C(=C\[SiH3])CF  4.8 ± 0.6
C=C=C/C(=C\C[SiH3])CF  6.9 ± 0.6
C#C/C=C(/CF)C(C)[SiH3]  8.4 ± 0.6
C=C=C/C(CF)=C(/C)[SiH3]  9.0 ± 0.6

COC(C)C(=N)CN  0.0
COC(C)/C(N)=C\N  3.0 ± 0.6
C[C@H]1OC[C@]1(N)CN  5.2 ± 0.6